[1,3] hydrogen shift: 6 computed examples (gas phase, no zero-point energy; closed-shell steps only; machine-learned potential, ±0.6 kcal/mol)

barrier in kcal/mol
COC1=C(C)C1C(C)=N | C=C(N)C1C(C)=C1OC | 68
O=[N+]([O-])CC(F)(F)F | [O-]/[N+](O)=C/C(F)(F)F | 63
CC1=C(NN)C(O)CO1 | C[C@@H]1OC[C@H](O)/C1=N\N | 72
O=C(CO)CCBr | O/C=C(/O)CCBr | 71
CCCC(F)(F)NN=S | CCCC(F)(F)/N=N/S | 31
CC[C@@H](C(=O)F)[C@H](F)NC | CC/C(=C(/O)F)C(F)NC | 85